Loss of methanol, calculated reaction energy and barrier (gas phase, no zero-point energy; products apart; closed-shell steps only)

(reaction energy, barrier; kcal/mol)
CO/C(S)=C/C(O)(F)OO>>CO.OOC(O)(F)C=C=S  22.4 ± 0.7  40.7 ± 0.7
C=C(/C=C\O)OC>>C=C=CC=O.CO  29.5 ± 0.3  45.4 ± 0.3
COC(CO)NO>>CO.OC/C=N\O  9.2 ± 0.5  59.5 ± 0.5
CO[C@]1([C@@H](C)S)OCC=C1F>>CC(S)c1occc1F.CO  7.7 ± 0.8  65.8 ± 0.8
COC(=O)COCOCC1CCC1>>CO.O=C=COCOCC1CCC1  53.0 ± 0.5  85.3 ± 0.5
COCCOCOC>>CO.COC1CCO1  13.1 ± 0.3  101.3 ± 0.3